Calculated reaction energies (gas phase, no zero-point energy; relative to separate molecules; machine-learned potential)

product, reaction energy (eV)

From C#N.O=C/C=C/C1CO1
N=CC(C=O)/C=C1/CO1	0.12 ± 0.03  (addition)
C=N[C@H](C=C=O)[C@@H]1CO1	0.04 ± 0.03  (addition)
N=C[C@H](C=C=O)[C@H]1CO1	-0.25 ± 0.03  (addition)
[C-]#[N+][C@H](O)/C=C/[C@@H]1CO1	0.25 ± 0.03  (addition)
N=COC=C=CC1CO1	0.69 ± 0.03  (addition)

From C#N.Cc1ccc(/C=C/C=O)cc1
CC1=C[C@H]2N=C[C@@H](C=O)C=C2C=C1	0.45 ± 0.04  ([4+2] cycloaddition)

From C#N.N#C/C=C\C=O
N#CC1C=COC=N1	-0.57 ± 0.03  ([4+2] cycloaddition)
N#CC(C#N)/C=C\O	-0.57 ± 0.02  (addition)
O=CC1C=C=NC=N1	1.46 ± 0.03  ([4+2] cycloaddition)
C=NC(C#N)C=C=O	0.11 ± 0.02  (addition)
N=CN=C=C=CC=O	1.27 ± 0.02  (addition)
N#CC(C=O)C=C=N	0.06 ± 0.02  (addition)

From C#N.CC(=O)C/C=C/C=O
CC(=O)C/C=C/[C]OC=N	1.92 ± 0.03  (addition)

From C#N.C=CC=O
C1=COC=NC1	-0.65 ± 0.02  ([4+2] cycloaddition)
N#CC/C=C\O	-0.88 ± 0.02  (addition)
N=CCC=C=O	-0.38 ± 0.02  (addition)
C=NCC=C=O	0.01 ± 0.02  (addition)
C=C=COC=N	0.66 ± 0.02  (addition)
C/C=C\OC#N	-0.03 ± 0.02  (addition)
O=CC1C=NC1	0.19 ± 0.02  ([2+2] cycloaddition)

From C#N.O=C/C=C/F
FC1C=COC=N1	-0.89 ± 0.02  ([4+2] cycloaddition)
N#CC(F)/C=C\O	-0.63 ± 0.02  (addition)
FC1C=CON=C1	0.60 ± 0.02  ([4+2] cycloaddition)
N=CC(F)C=C=O	-0.35 ± 0.02  (addition)
C=NC(F)C=C=O	-0.20 ± 0.02  (addition)
O=C[C@H]1C=N[C@@H]1F	0.08 ± 0.02  ([2+2] cycloaddition)